Lowest calculated barriers found (electronic energies, gas phase; products apart, ions in contact; closed-shell steps only; from a machine-learned potential)

reaction, barrier, reaction energy (kcal/mol)
N[C@@]12C=NC[C@]1(F)CC2>>F.NC12C=NC=C1CC2  68 ± 1  30 ± 1
N[C@@]12C=NC[C@]1(F)CC2>>FC12CC=C1C=NC2.N  72 ± 1  36 ± 1
N[C@@]12C=NC[C@]1(F)CC2>>F.NC12C=NCC1=CC2  76 ± 1  34 ± 1
N[C@@]12C=NC[C@]1(F)CC2>>F[C@@]12CC[C@@]13N[C@H]3NC2  86 ± 1  26 ± 1
N[C@@]12C=NC[C@]1(F)CC2>>N=C1C=NCC(F)CC1  90 ± 1  -3 ± 1
CC#CN(C)C(N)S>>C[C@@H]1[C]N(C)[C@H](N)S1  25 ± 1  -12 ± 1
CC#CN(C)C(N)S>>CC=C=NC.NC=S  26 ± 1  -9 ± 1
CC#CN(C)C(N)S>>CC#CN(C)C([NH3+])[S-]  32 ± 1  17 ± 1
CC#CN(C)C(N)S>>CC#CN(C)C=S.N  32 ± 1  -1 ± 1
CC#CN(C)C(N)S>>CC=C=NC.N=CS  38 ± 1  3 ± 1
O=CC[S-]>>[S-]C1CO1  39 ± 1  25 ± 1
O=CC[S-]>>[O-]/C=C/S  42 ± 1  12 ± 1
O=CC[S-]>>[O-]/C=C\S  43 ± 1  14 ± 1
O=CC[S-]>>O=[C-]CS  43 ± 1  41 ± 1
CN(CC(N)=O)[N+](=O)[O-]>>C/N=C/C(N)=O.O=NO  48 ± 1  0 ± 1
CN(CC(N)=O)[N+](=O)[O-]>>C=NCC(N)=O.O=NO  53 ± 1  4 ± 1
CN(CC(N)=O)[N+](=O)[O-]>>C/N=C\C(N)=O.O=NO  55 ± 1  8 ± 1
CN(CC(N)=O)[N+](=O)[O-]>>C=NC.NC(=O)ON=O  69 ± 1  7 ± 1
CN(CC(N)=O)[N+](=O)[O-]>>C=NC.O=N[O-].[NH2+]=C=O  70 ± 2  64 ± 2
CN(CC(N)=O)[N+](=O)[O-]>>CO/[N+]([O-])=N/CC(N)=O  72 ± 1  12 ± 1
C=CCCCC(C)SC>>C=CC.C=CC(C)SC  58 ± 1  21 ± 1
C=CCCCC(C)SC>>C=CCCC.C=CSC  116 ± 1  22 ± 1
C[SiH2]SC1(Cl)OC1(C)C>>C[SiH2]OC(C)(C)C(=S)Cl  26 ± 1  -20 ± 1
C[SiH2]SC1(Cl)OC1(C)C>>C[SiH2]SC(=O)C(C)(C)Cl  35 ± 1  -29 ± 1
C[SiH2]SC1(Cl)OC1(C)C>>C[SiH2]SC(C)(C)C(=O)Cl  37 ± 1  -27 ± 1
C[SiH2]SC1(Cl)OC1(C)C>>C=C(C)C(O)(Cl)S[SiH2]C  54 ± 1  -9 ± 1
CC(Br)(Br)C1=NOCNC1>>C=C(N=O)C(C)(Br)Br.C=N  59 ± 1  49 ± 1
CC(Br)(Br)C1=NOCNC1>>C=NCC(N=O)C(C)(Br)Br  71 ± 1  29 ± 1
CC(Br)(Br)C1=NOCNC1>>CN/C=C(\N=O)C(C)(Br)Br  102 ± 1  16 ± 1
C=C(NC)OC(N)SC>>CNC(C)=O.CSC=N  25 ± 1  -16 ± 1
C=C(NC)OC(N)SC>>CN[C@@]1(C)CS[C@@H](N)O1  54 ± 1  -18 ± 1
C=C(NC)OC(N)SC>>C/N=C(/C)OC(N)SC  58 ± 1  -7 ± 1
CN1CNOC(CC=O)N1>>CN(CNO)N[C]CC=O  59 ± 1  43 ± 1
CN1CNOC(CC=O)N1>>CN1CNOC(/C=C\O)N1  62 ± 1  7 ± 1
CN1CNOC(CC=O)N1>>CN(CNO)N/C=C/C=O  66 ± 1  9 ± 1
CN1CNOC(CC=O)N1>>CN(CNO)/N=C\CC=O  67 ± 1  11 ± 1
C#CCOCC>>C=C=C.CC=O  47 ± 1  1 ± 1
C#CCOCC>>C=C=COCC  69 ± 1  -3 ± 1
C#CCOCC>>C#CC=O.CC  89 ± 1  6 ± 1
C#CCOCC>>C=C=CC.C=O  93 ± 1  8 ± 1
CC(C)(F)CC(C)(C)OCl>>CC(C)(F)COC(C)(C)Cl  54 ± 1  -37 ± 1
CC(C)(F)CC(C)(C)OCl>>C=C(C)CC(C)(C)F.OCl  56 ± 1  19 ± 1
CC(C)(F)CC(C)(C)OCl>>C=C(C)CC(C)(C)OCl.F  57 ± 1  16 ± 1
CC(C)(F)CC(C)(C)OCl>>CC(C)=CC(C)(C)F.OCl  58 ± 1  21 ± 1
CC(C)(F)CC(C)(C)OCl>>CC(C)=CC(C)(C)OCl.F  60 ± 1  16 ± 1
CC(OC(C)F)=C(O)O>>CC(=C=O)OC(C)F.O  52 ± 1  23 ± 1
CC(OC(C)F)=C(O)O>>C[C@H](F)O[C@H](C)C(=O)O  55 ± 1  -23 ± 1